Calculated reaction energies (gas phase, electronic energies; products apart; machine-learned potential, ±3 kJ/mol)

CO/C(=N/[CH2:1]C)C(C)=[O:2]>>COC(/N=[CH:1]/C)=C(\C)[OH:2]
broken C1–H3; formed O2–H3
reaction energy +39 kJ/mol

CC/[N:1]=C(\C(C)=O)[O:2][CH3:3]>>CC[N:1](C(C(C)=O)=[O:2])[CH3:3]
broken O2–C3; formed N1–C3
reaction energy -77 kJ/mol

CC/N=C(/OC)C([CH3:1])=[O:2]>>CC/N=C(/OC)C(=[CH2:1])[OH:2]
broken C1–H3; formed O2–H3
reaction energy +39 kJ/mol

CO/C(C(C)=O)=[N:3]/[CH2:2][CH3:1]>>COC(C(C)=O)=[NH:3].[CH2:1]=[CH2:2]
broken C1–H4, C2–N3; formed N3–H4
reaction energy +72 kJ/mol

CC/N=[C:1](\C(C)=[O:4])[O:2][CH3:3]>>CCN=[C:1]=C(C)[OH:4].[O:2]=[CH2:3]
broken C1–O2, C3–H5; formed O4–H5
reaction energy +192 kJ/mol

CO/C(=N/[CH2:2][CH3:1])C(C)=[O:3]>>CO/C(N=[CH2:2])=C(\C)[O:3][CH3:1]
broken C1–C2; formed C1–O3
reaction energy +137 kJ/mol


C[C@@H:1]1N=C[C@:2]1(F)C(=O)F>>C/[CH:1]=N/C=[C:2](/F)C(=O)F
broken C1–C2
reaction energy -33 kJ/mol

C[C@@H]1N=[CH:1][C@:2]1(F)C(F)=[O:3]>>CC1N=[CH:1][O:3]C(F)=[C:2]1F
broken C1–C2; formed C1–O3
reaction energy +1 kJ/mol

C[C@@H:1]1[N:2]=[CH:3][C@:4]1(F)C(=O)F>>C/[CH:1]=[C:4](/F)C(=O)F.[N:2]#[CH:3]
broken C1–N2, C3–C4
reaction energy -10 kJ/mol

C[C@@H]1N=C[C@:1]1(F)[C:2](=O)[F:3]>>CC1N=C[C:1]1(F)[F:3].[O+]#[C-:2]
broken C1–C2, C2–F3; formed C1–F3
reaction energy +30 kJ/mol


C=C[C@H]1C[C@:1](C)([S:2][CH3:3])C(=[O:4])[SiH2]1>>C=CC1C[C:1](C)=C([OH:4])[SiH2]1.[S:2]=[CH2:3]
broken C1–S2, C3–H5; formed O4–H5
reaction energy +138 kJ/mol


C[B:1](P)[C@@H:2]1O[C@H](O)OC[CH2:3]1>>C[BH:1]P.OC1OC[CH:3]=[CH:2]O1
broken B1–C2, C3–H4; formed B1–H4
reaction energy +128 kJ/mol

CB(P)[C@H]1CCO[C@@H:1]([OH:2])[O:3]1>>CB(P)C(CCO[CH:1]=[O:2])[OH:3]
broken C1–O3, O2–H4; formed O3–H4
reaction energy -6 kJ/mol

CB(P)[C@H]1CC[O:1][C@@H:2]([OH:3])O1>>CB(P)C(CC[OH:1])O[CH:2]=[O:3]
broken O1–C2, O3–H4; formed O1–H4
reaction energy -3 kJ/mol

C[B:1]([PH2:2])[C@H:3]1CCO[C@@H](O)[O:4]1>>C[B:1]1[C@@H:3]([PH2:2])CCO[C@@H](O)[O:4]1
broken B1–P2, C3–O4; formed B1–O4, P2–C3
reaction energy -146 kJ/mol

CB(P)[C@@H]1O[C@H](O)[O:3][CH2:2][CH2:1]1>>CB(P)C(OC(O)[OH:3])[CH:1]=[CH2:2]
broken C1–H4, C2–O3; formed O3–H4
reaction energy +54 kJ/mol